Substituent effects on [R]CO with phosphaethene, computed (electronic energies, gas phase; relative to separate molecules; closed-shell steps only; lowest routes found; machine-learned potential, ±0.5 kcal/mol)

R = isopropyl: C=P.CC(C)CO → C=POCC(C)C.[H][H]

barrier, kcal/mol
C=P.OCC(F)F → C=POCC(F)F.[H][H]: 55
C=P.OCCCO → C=POCCCO.[H][H]: 54
C=P.CC(C)(C)CO → C=POCC(C)(C)C.[H][H]: 51
C=P.CO → C=POC.[H][H]: 52
C=P.CC(C)CO → C=POCC(C)C.[H][H]: 53
C=P.OCBr → C=POCBr.[H][H]: 54